Computed activation energies (gas phase, no zero-point energy; closed-shell steps only)

CCC(=O)[CH:3](F)[CH2:2][O:1]CC>>CCC(=O)[C:3](F)=[CH2:2].CC[OH:1]
broken O1–C2, C3–H4; formed O1–H4
barrier 261 ± 3 kJ/mol

CCOC[CH:1](F)C(CC)=[O:2]>>CCOC/[C:1](F)=C(/CC)[OH:2]
broken C1–H3; formed O2–H3
barrier 300 ± 3 kJ/mol

CCC(=O)C(F)C[O:3][CH2:2][CH3:1]>>CCC(=O)C(F)C[OH:3].[CH2:1]=[CH2:2]
broken C1–H4, C2–O3; formed O3–H4
barrier 302 ± 3 kJ/mol

CCOC[CH:1](F)[C:2](=O)[CH2:3]C>>CCOC[CH2:1]F.C[CH:3]=[C:2]=O
broken C1–C2, C3–H4; formed C1–H4
barrier 376 ± 3 kJ/mol

CCC(=O)C(F)[CH2:3][O:2][CH2:1]C>>CCC(=O)C(F)[CH:3]=[O:2].C[CH3:1]
broken C1–O2, C3–H4; formed C1–H4
barrier 386 ± 9 kJ/mol

* * *

CCC/C(=C(/C#[N:2])CC)[NH2:1]>>CCCC(C(=C=[NH:2])CC)=[NH:1]
broken N1–H3; formed N2–H3
barrier 223 ± 3 kJ/mol

CCC/C([NH2:1])=[C:2](/C#N)CC>>CCCC(=[NH:1])[CH:2](C#N)CC
broken N1–H3; formed C2–H3
barrier 273 ± 3 kJ/mol

CC/C(C#N)=C(\[CH2:1]CC)[NH2:2]>>CC[C-](C#N)/C(=[CH:1]/CC)[NH3+:2]
broken C1–H3; formed N2–H3
barrier 325 ± 3 kJ/mol

* * *

C=C[C@H]1C(=[O:2])[NH:1]C(=O)[C@@H]1COC>>C=C[C@H]1C([OH:2])=[N:1]C(=O)[C@@H]1COC
broken N1–H3; formed O2–H3
barrier 228 ± 4 kJ/mol

C=C[C@H]1C(=O)[NH:2]C(=[O:1])[C@@H]1COC>>C=C[C@H]1C(=O)[N:2]=C([OH:1])[C@@H]1COC
broken N2–H3; formed O1–H3
barrier 232 ± 4 kJ/mol

C=C[C@@H:3]1[C@@H](COC)C(=O)[NH:1][C:2]1=O>>C=C[CH2:3]C(COC)C(=O)[N:1]=[C:2]=O
broken N1–H4, C2–C3; formed C3–H4
barrier 453 ± 4 kJ/mol

* * *

CC1=C(C#N)[C:1]2(CC2)[CH2:2]1>>CC(C(C#N)=[C:1]1CC1)=[CH2:2]
broken C1–C2
barrier 183 ± 3 kJ/mol

C(C1=C([CH3:1])CC12CC2)#[N:2]>>C(=C1C(=[CH2:1])CC12CC2)=[NH:2]
broken C1–H3; formed N2–H3
barrier 284 ± 3 kJ/mol

CC1=C(C#N)[C:1]2(C[CH2:2]2)[CH2:3]1>>CC1=[CH:3][C:1](C[CH3:2])=C1C#N
broken C1–C2, C3–H4; formed C2–H4
barrier 296 ± 3 kJ/mol

N#CC1=C([CH3:1])C[C:2]12C[CH2:3]2>>N#CC1=[C:2](C[CH3:3])CC1=[CH2:1]
broken C1–H4, C2–C3; formed C3–H4
barrier 318 ± 3 kJ/mol

CC1=[C:1](C#[N:2])[C:3]2(C1)C[CH2:4]2>>CC(C[C:3]1=[CH:4]C1)=[C:1]=C=[NH:2]
broken C1–C3, C4–H5; formed N2–H5
barrier 370 ± 3 kJ/mol

* * *

CC1=C[CH:3](C)[C:2](=[CH2:1])C1>>CC1=C[C@:3]2(C)[CH2:1][C@@H:2]2C1
broken C3–H4; formed C1–C3, C2–H4
barrier 277 ± 8 kJ/mol

CC1=CC(C)[C:2](=[CH2:1])[CH2:3]1>>CC1=C[C@@H](C)[C@@H:2]2[CH2:1][C@H:3]12
broken C3–H4; formed C1–C3, C2–H4
barrier 290 ± 9 kJ/mol

CC1=C[CH:2](C)C(=[CH2:1])C1>>CC1=C[C:2](C)=C([CH3:1])C1
broken C2–H3; formed C1–H3
barrier 429 ± 8 kJ/mol

* * *

C#CC[C@H]1C(=[O:1])[NH:2]C(=O)[C@H]1S>>C#CC[C@H]1C([OH:1])=[N:2]C(=O)[C@H]1S
broken N2–H3; formed O1–H3
barrier 235 ± 3 kJ/mol

O=C1NC(=O)[C@H](C[C:2]#[CH:3])[C@@H]1[SH:1]>>O=C1NC(=O)[C@@H]2C[C:2](=[CH2:3])[S:1][C@H]12
broken S1–H4; formed S1–C2, C3–H4
barrier 266 ± 9 kJ/mol

O=C1[C@@H](S)[C@@H](C[C:2]#[CH:3])C(=O)[NH:1]1>>O=C1[C@@H](S)[C@H]2C[C:2](=[CH2:3])[N:1]1C2=O
broken N1–H4; formed N1–C2, C3–H4
barrier 304 ± 3 kJ/mol

C#CC[C@H]1C(=O)[NH:1][C:2](=O)[C@H:3]1S>>C#CCC(C(=O)[NH2:1])[C:3](S)=[C:2]=O
broken N1–C2, C3–H4; formed N1–H4
barrier 367 ± 3 kJ/mol

O=C1NC(=[O:1])[C@H:2](C[C:3]#[CH:4])[C@@H]1S>>O=C1NC2=[C:2](C[CH:3]=[CH:4][O:1]2)C1S
broken C2–H5; formed O1–C4, C3–H5
barrier 411 ± 3 kJ/mol